Computed barriers and reaction energies (electronic energies, gas phase; relative to separate molecules; ±0.9 kcal/mol)

reactant: C=C(F)[C:2](N)=[CH2:1].CN1OC(=[S:4])[CH2:3]1
product: C=C(F)[CH:2](N)[CH2:1][S:4]C1=[CH:3]N(C)O1
bonds: broken C3-H5; formed C1-S4, C2-H5
barrier: 40.3 kcal/mol
reaction energy: +1.2 kcal/mol